Isomers, calculated energies in kcal/mol (electronic energies, gas phase; best shapes found; machine-learned potential, ±0.6 kcal/mol)

| isomer | energy |
|---|---|
| CN/C(=C\C=O)SC | 0.0 |
| C/N=C(\C=C/O)SC | 8.5 |
| C=N/C(=C\CO)SC | 17.7 |